Computed reactant, transition state and product (gas phase, electronic energies; ±0.6 kcal/mol)

CO[C@H]1CNC(=O)[C@@H]1C → CO[C@H]1CN=C(O)[C@@H]1C ([1,3] hydrogen shift)

20
reactant, positions in Å
C 1.2 -2.4 0.4
O 0.1 -1.6 -0.1
C 0.2 -0.3 0.2
C 1.3 0.5 -0.6
N 0.8 1.8 -0.7
C -0.6 1.9 -0.6
O -1.3 2.9 -0.7
C -1.0 0.5 -0.3
C -2.2 0.4 0.8
H 2.2 -2.0 -0.1
H 1.3 -2.3 1.5
H 1.1 -3.4 0.1
H 0.4 -0.1 1.2
H 1.5 0.0 -1.6
H 2.3 0.5 -0.1
H 1.3 2.6 -1.0
H -1.4 0.0 -1.2
H -3.0 1.0 0.4
H -1.9 0.9 1.7
H -2.5 -0.6 0.9

20
transition state, 52 kcal/mol above the reactant
C 1.2 -2.4 0.3
O 0.1 -1.7 -0.2
C 0.3 -0.3 0.2
C 1.4 0.5 -0.6
N 0.8 1.8 -0.7
C -0.5 1.8 -0.6
O -0.9 2.9 -0.8
C -1.0 0.4 -0.2
C -2.1 0.5 0.8
H 2.2 -2.1 -0.1
H 1.3 -2.4 1.4
H 1.0 -3.5 0.0
H 0.4 -0.2 1.2
H 1.6 -0.0 -1.5
H 2.3 0.5 0.0
H 0.4 3.0 -1.0
H -1.4 -0.0 -1.2
H -3.0 1.0 0.5
H -1.7 0.9 1.7
H -2.4 -0.6 1.0

20
product, 12 kcal/mol relative to the reactant
C 1.2 -2.5 0.3
O 0.1 -1.7 -0.2
C 0.3 -0.4 0.2
C 1.5 0.4 -0.5
N 1.0 1.7 -0.7
C -0.2 1.7 -0.6
O -1.0 2.8 -0.8
C -0.9 0.5 -0.3
C -2.0 0.6 0.8
H 2.1 -2.2 -0.1
H 1.2 -2.5 1.4
H 0.9 -3.5 0.0
H 0.4 -0.3 1.3
H 1.7 -0.1 -1.5
H 2.4 0.4 0.1
H -0.4 3.6 -1.0
H -1.3 0.0 -1.2
H -2.9 1.2 0.4
H -1.7 1.1 1.7
H -2.4 -0.4 1.0

Bond lengths, start to saddle to product (Å; atoms in order): N5–H16 1.00, 1.33, 2.32; O7–H16 2.59, 1.37, 0.96